Calculated barriers for different R in [R]c1ccc[nH]1 with formonitrile oxide (addition) (gas phase, electronic energies; relative to separate molecules; lowest routes found; machine-learned potential, ±3 kJ/mol)

R = propynyl: C#[N+][O-].CC#Cc1ccc[nH]1 → CC#Cc1cccn1/C=N\O

R,barrier / kJ/mol,reaction energy / kJ/mol
methyl,100,-129
isopropenyl,108,-114
H,109,-130
propynyl,109,-131
acetoxy,110,-120
bromo,113,-124
chloro,113,-125
difluoromethyl,121,-123
dihydroxyboryl,122,-108
cyano,124,-125
acetyl,130,-113